Lowest calculated barriers found (gas phase, electronic energies; reactants and products apart; machine-learned potential, ±3 kJ/mol)

# COC(O)F.NC#CSCS

| product | barrier (kJ/mol) | reaction energy (kJ/mol) |
|---|---|---|
| COC=O.F.N=C=CSCS | 116 | -39 |
| C[C@@]([C]N)(O[C@H](O)F)SCS | 359 | -40 |
| CO/C(SCS)=C(/N)C(O)F | 412 | -144 |